Computed activation energies (gas phase, no zero-point energy; relative to separate molecules; closed-shell steps only; from a machine-learned potential)

{"reactant": "O=C(CC(F)(F)F)C(O)c1ccncc1", "reactions_kcal_mol": [{"product": "CC(F)(F)F.O=Cc1ccncc1.[C-]#[O+]", "barrier": 68.5, "error": 1.1}, {"product": "O=C(CC(F)(F)F)[C@@H]1O[C@]12C=CN=CC2", "barrier": 80.9, "error": 1.1}]}

{"reactant": "CCO/C=C/OCC", "reactions_kcal_mol": [{"product": "C=C.CCOCC=O", "barrier": 49.5, "error": 0.4, "type": "loss of ethylene"}, {"product": "C=COCC.CC=O", "barrier": 101.0, "error": 2.0, "type": "loss of acetaldehyde"}]}

{"reactant": "C/N=C(\\F)OC.C1C2=C1C2", "reactions_kcal_mol": [{"product": "C=N[C@@](F)(OC)[C@]12C[C@H]1C2", "barrier": 7.7, "error": 0.7, "type": "addition"}, {"product": "C/N=C(\\F)[C@]12C[C@@]1(OC)C2", "barrier": 31.0, "error": 0.7}]}

{"reactant": "NNC(=S)Cl", "reactions_kcal_mol": [{"product": "Cl.NN=C=S", "barrier": 40.2, "error": 0.3, "type": "loss of hydrogen chloride"}, {"product": "N/N=C(/S)Cl", "barrier": 40.4, "error": 0.3, "type": "[1,3] hydrogen shift"}, {"product": "NN[C]SCl", "barrier": 45.2, "error": 0.4, "type": "[1,2] shift of a group"}, {"product": "SC1(Cl)NN1", "barrier": 61.5, "error": 0.3}, {"product": "NC1(Cl)NS1", "barrier": 64.9, "error": 2.0}, {"product": "N=[NH+]C([S-])Cl", "barrier": 88.9, "error": 2.0, "type": "[1,3] hydrogen shift"}]}